Isomers, calculated energies in eV (electronic energies, gas phase; best shapes found; machine-learned potential)

C=CC/C(C)=C/C=C=O < CC1=C=CC(=O)C(C)C1 < CC1=C=CC(O)=C(C)C1 < C=C1C[C@H](C)[C@]2(O)C=C12 < CC1=C[C@H](C)[C@@]2(O)C=C12
0.00, 0.51 ± 0.02, 1.10 ± 0.02, 1.75 ± 0.02, 1.79 ± 0.02

---

C/C=C\C(=C/S)C(N)(F)NC < C=CC/C(=C\S)C(N)(F)NC ≈ CN[C@](N)(F)[C@]1(C=S)C[C@H]1C
0.00, 0.17 ± 0.03, 0.17 ± 0.03

---

CNC(C)(C)/C=N/C(C)=N < CC(=N)NC1N(C)C1(C)C < C/N=C/N=C/C(C)(C)NC
0.00, 0.28 ± 0.03, 0.45 ± 0.03

---

CCC1(OC)CCC(=N)O1 < CC/C(=C\CC(N)=O)OC < CC/C(=C\CC(=N)O)OC
0.00, 0.08 ± 0.03, 0.48 ± 0.03

---

C[C@@H]1O[C@@H](S)[C@@]2(C)/C(=C\F)[C@@H]12 < CC(=C=CF)CC(C)OC=S < C[C@H]1C[C@](C)(C#CF)[C@H](S)O1 < C[C@H](O)C[C@](C)(C#CF)C=S < C=CC[C@](C)(C#CF)[C@@H](O)S
0.00, 0.15 ± 0.03, 0.58 ± 0.03, 1.11 ± 0.03, 1.14 ± 0.03

---

C[C@H](O)[C@H]1CCCS1 < C/C(O)=C/CCCS < C=CC[C@@H](S)[C@H](C)O
0.00, 0.67 ± 0.02, 0.94 ± 0.02

---

Nc1ccc(C[O-])cc1 < Nc1c[c-]c(CO)cc1 < Nc1ccc([CH-]O)cc1 < Nc1[c-]cc(CO)cc1 < [CH2-]Oc1ccc(N)cc1 < NC1=C/C=[C-]/CO/C=C\1
0.00, 0.60 ± 0.03, 0.71 ± 0.03, 0.78 ± 0.03, 1.62 ± 0.03, 3.84 ± 0.03

---

COC(=O)OC(O)F < COC(=O)OOCF < COC(=O)OCOF
0.00, 3.12 ± 0.02, 3.83 ± 0.02

---

CCC(N)=P < CCC(=N)P < C/C=C(/N)P < CCC1NP1 < CC[C]NP < C/C=C(/[NH-])[PH3+]
0.00, 0.20 ± 0.02, 0.28 ± 0.02, 0.33 ± 0.02, 1.80 ± 0.02, 2.64 ± 0.02

---

O=C1C[BH2-][OH+]CSC1 < BCC1(O)CSCO1 < BCC(=O)CSCO
0.00, 0.24 ± 0.02, 0.41 ± 0.02